Computed reactions and their energies (gas phase, no zero-point energy; reactants and products apart; closed-shell steps only)

Reactions of O=C(O)CC1C=CCC1.O=[N+]([O-])O

| product | reaction energy (kcal/mol) | kind |
|---|---|---|
| O=C(O)C[C@H]1CC[C@@H]2ON(O)O[C@H]12 | -12.7 ± 0.9 | [3+2] cycloaddition |

---

Reactions of Clc1ccc(C2C=CCC2)cc1.F

| product | reaction energy (kcal/mol) | kind |
|---|---|---|
| F[C@H]1CC[C@@H](c2ccc(Cl)cc2)C1 | -13.8 ± 0.9 | addition |
| F[C@H]1CCC[C@H]1c1ccc(Cl)cc1 | -12.8 ± 0.9 | addition |
| F[C@H]1CC[C@H](c2ccc(Cl)cc2)C1 | -12.7 ± 0.9 | addition |
| F[C@H]1C=C([C@H]2C=CCC2)C=C[C@@H]1Cl | 21.0 ± 0.9 | addition |

---

Reactions of N#CBC=O

| product | reaction energy (kcal/mol) | kind |
|---|---|---|
| N#C/B=C/O | 25.3 ± 0.4 | [1,3] hydrogen shift |

---

Reactions of C1=CCCC1.C=COC

| product | reaction energy (kcal/mol) | kind |
|---|---|---|
| COCCC1C=CCC1 | -20.7 ± 0.4 | addition |
| C=C[C@H]1CCC[C@H]1OC | -18.9 ± 0.4 |  |
| CO[C@H]1C[C@@H]2CCC[C@@H]21 | -19.8 ± 0.4 | [2+2] cycloaddition |
| C=CO[C@H]1CCC[C@H]1C | -26.8 ± 0.4 |  |

---

Reactions of CC(C)C1C=CCC1.CCO

| product | reaction energy (kcal/mol) | kind |
|---|---|---|
| CC(C)[C@H]1CC[C@H]([C@H](C)O)C1 | -23.8 ± 0.4 | addition |

---

Reactions of CB1C[C@H](F)OC(C)(C)[C@H]1N

| product | reaction energy (kcal/mol) | kind |
|---|---|---|
| C=CF.CB1OC(C)(C)C1N | 10.5 ± 0.8 |  |
| CB(CC=O)C(N)C(C)(C)F | 5.8 ± 0.8 |  |